Calculated reactions, lowest barriers found (gas phase, no zero-point energy; reactants and products apart; closed-shell steps only; machine-learned potential)

product, barrier, reaction energy (kcal/mol)

# CN1COC1Cl
C=NC.O=CCl	35.7 ± 0.4	-1.8 ± 0.4
C/N=C\Cl.C=O	42.1 ± 0.4	3.8 ± 0.4
C/N=C(\Cl)OC	77.5 ± 2.1	-17.0 ± 0.4

---

# CC(C)O[C@H](C)[C@H](C)CS
C=CC(C)CS.CC(C)O	69.0 ± 0.7	17.4 ± 0.7
C=CC.C[C@@H](O)[C@H](C)CS	70.7 ± 0.7	18.1 ± 0.7
C=S.CCC(C)OC(C)C	82.1 ± 0.7	27.8 ± 0.7
CC(=O)C(C)CS.CCC	89.5 ± 2.1	0.9 ± 0.7
CC(CS)CC=O.CCC	103.5 ± 2.1	8.4 ± 0.7

---

# CC/C(=C\O)SC(N)=O
CC/C(=C\O)SC(=N)O	48.3 ± 0.6	15.3 ± 0.6
CCC(=S)CO.N=C=O	51.9 ± 0.7	15.7 ± 0.7
CCC(C=O)SC(N)=O	63.3 ± 0.6	-7.4 ± 0.6
C.C=C(C=O)SC(N)=O	65.4 ± 0.6	13.1 ± 0.6
CC=C=CO.NC(O)=S	65.7 ± 0.6	39.9 ± 0.6
C/C=C1\S[C@](N)(O)[C@@H]1O	69.3 ± 0.6	19.6 ± 0.6

---

# OOC1=CCCOO1
C=CC(=O)OO.C=O	8.6 ± 0.3	-53.8 ± 0.3

---

# C=C(F)ON.COC/N=C\Cl
CO/C=N/[C@H](Cl)[C@@](C)(F)ON	38.4 ± 0.8	-41.7 ± 0.8
CO/C=N\[C@H](Cl)C[C@H](F)ON	44.0 ± 0.8	-32.9 ± 0.8

---

# CC/C(C(=O)CN)=C(\Br)CO
CC/C(=C(/O)CN)C1(Br)CO1	39.0 ± 0.8	19.3 ± 0.8
CC/C(=C(/O)CN)C(Br)C=O	48.1 ± 0.8	-2.0 ± 0.8
C=O.CC/C([C]Br)=C(/O)CN	66.1 ± 0.8	82.8 ± 0.8
C=O.CC/C(=C\Br)C(=O)CN	89.1 ± 0.8	19.2 ± 0.8
CC[C@]1([C@@H](Br)CO)NCC1=O	96.9 ± 0.8	7.6 ± 0.8